[1,3] hydrogen shift: 10 computed examples (electronic energies, gas phase; closed-shell steps only; ±0.5 kcal/mol)

(barrier, reaction energy; kcal/mol)
C[C@H](F)[C@H](S)NO | C[C@H](F)[C@H]([S-])[NH2+]O | 30 | 12
CC1=CN1[SiH3] | CC1=[N+]([SiH2-])C1 | 30 | -3
OC(=S)CC1COCS1 | O=C(S)CC1COCS1 | 30 | -3
Oc1nccs1 | O=c1[nH]ccs1 | 42 | -8
CC1=C(O)OCC(C)C1 | C[C@H]1COC(=O)[C@@H](C)C1 | 56 | -17
CN/C(=C/C=N)OC | C/N=C(/CC=N)OC | 57 | -3
C=C(C)/C(=C\C)NS | C=C(C)/C(CC)=N\S | 60 | -6
NNC(P)Br | [NH3+]N[C-](P)Br | 63 | 59
CCCCC(=C=O)C(C)=O | C=C(O)C(=C=O)CCCC | 67 | 16
CC1=C(F)CC(=O)C1C | CC1=C(O)CC(F)=C1C | 78 | 11